Computed reactions, easiest found (gas phase, electronic energies; relative to separate molecules; products apart, ions in contact)

Start: NCOC(F)Cl.O=C1C=C=NO1

| product | reaction energy (kcal/mol) | barrier (kcal/mol) | kind |
|---|---|---|---|
| C=[NH2+].O=CF.[O-]c1cc(Cl)no1 | -60 ± 2 | 5 ± 2 |  |

---

Start: O=C1N[C@H]([N+](=O)[O-])[C@H]1C(F)(F)F

| product | reaction energy (kcal/mol) | barrier (kcal/mol) | kind |
|---|---|---|---|
| O=C1N=CC1C(F)(F)F.O=NO | 28 ± 1 | 42 ± 1 |  |
| N=CC(C(=O)ON=O)C(F)(F)F | -1 ± 1 | 49 ± 1 |  |
| O=C1NC=C1C(F)(F)F.O=NO | 38 ± 1 | 51 ± 1 |  |
| O=NO[C@H]1NC(=O)[C@@H]1C(F)(F)F | -3 ± 1 | 56 ± 1 | [1,2] shift of a group |
| O=C1N/C(=[N+](\[O-])O)C1C(F)(F)F | 17 ± 1 | 63 ± 1 | [1,3] hydrogen shift |
| O=NOC(=O)N/C=C/C(F)(F)F | -13 ± 1 | 76 ± 1 |  |